Isomers by computed energy, eV (gas phase, no zero-point energy; best shapes found; ±0.02 eV)

isomer,energy
N#CCC1NP1N,0.00
N#CP(N)C1CN1,0.55
N=C1N2CC2P1N,1.36
N=CCN=C=PN,1.41

isomer,energy
C=C/N=C(\Br)C(=N)Br,0.00
C=CN1C(=N)C1(Br)Br,1.40
C=C[N-]C(Br)(Br)C#[NH+],2.30

isomer,energy
CSC1CN=C(C)C1,0.00
C=C1CC(SC)CN1,0.38
C=C(CC(C)=N)SC,0.54
C=NC(=C)CCSC,1.08
C=C1[CH-]C(SC)C[NH2+]1,2.52
C=C1C[C-](SC)C[NH2+]1,3.43

isomer,energy
N[C@H]1S[C@]1(N)CF,0.00
N=C(CF)C(N)S,0.08
N/C(=C/F)C(N)S,0.28
N[C@H]1[C@H](F)[C@]1(N)S,0.72

isomer,energy
CC(F)/N=N/C(=O)N=N,0.00
C/C(F)=N\NC1=NNO1,1.22
CC(F)/N=N/C1=NNO1,1.61
CC(F)/N=N/[C-]1[NH+]=NO1,2.01

isomer,energy
C[C@H]1C(=O)SC[C@@H]1O,0.00
C/C(O)=C(/C)C(O)=S,0.57
CC1=CCSC1(O)O,0.61
CC1=C(O)SCC1O,0.74
C=C(O)C(C)C(O)=S,0.86
CC(=C=O)C(O)CS,1.32